Computed reactant, transition state and product (gas phase, no zero-point energy; ±0.6 kcal/mol)

CC/C=C(/CC)C(C)=N → C/C=C/C(CC)=C(/C)N ([1,5] hydrogen shift)

Reactant (Å):
C -0.21 2.74 -2.00
C 0.67 1.65 -1.39
C 0.15 1.21 -0.06
C -0.04 -0.03 0.39
C -0.63 -0.28 1.76
C 0.33 -1.05 2.67
C 0.30 -1.24 -0.41
C -0.75 -2.32 -0.48
N 1.44 -1.31 -0.99
H -1.23 2.38 -2.14
H 0.17 3.07 -2.96
H -0.26 3.61 -1.35
H 1.69 2.04 -1.26
H 0.76 0.80 -2.07
H -0.14 2.02 0.61
H -1.56 -0.83 1.66
H -0.87 0.68 2.21
H 0.60 -2.02 2.25
H -0.13 -1.23 3.65
H 1.25 -0.49 2.82
H -0.44 -3.12 -1.14
H -0.94 -2.74 0.51
H -1.70 -1.90 -0.84
H 1.51 -2.19 -1.50

Transition state (Å), 30.2 kcal/mol above it:
C 0.54 2.90 -1.85
C 0.78 1.54 -1.24
C -0.00 1.17 -0.11
C -0.18 -0.13 0.35
C -0.97 -0.37 1.62
C -0.07 -0.74 2.79
C 0.13 -1.20 -0.52
C -0.50 -2.55 -0.32
N 0.87 -0.96 -1.60
H -0.53 3.10 -1.96
H 0.99 2.98 -2.84
H 0.96 3.71 -1.24
H 1.84 1.28 -1.17
H 0.72 0.31 -1.86
H -0.65 1.93 0.33
H -1.71 -1.15 1.47
H -1.52 0.54 1.86
H 0.50 -1.65 2.58
H -0.65 -0.91 3.70
H 0.65 0.05 2.99
H -0.15 -3.25 -1.07
H -0.24 -2.95 0.66
H -1.59 -2.49 -0.37
H 0.75 -1.69 -2.30

Product (Å), at +0.1 kcal/mol:
C 1.08 3.08 -1.16
C 0.90 1.62 -0.88
C -0.17 1.12 -0.23
C -0.46 -0.28 0.11
C -1.12 -0.45 1.46
C -0.13 -0.30 2.62
C -0.17 -1.31 -0.71
C -0.44 -2.75 -0.40
N 0.45 -1.15 -1.95
H 0.26 3.66 -0.73
H 1.11 3.28 -2.23
H 2.02 3.45 -0.74
H 1.69 0.96 -1.19
H 0.37 -0.22 -2.33
H -0.91 1.84 0.12
H -1.64 -1.40 1.53
H -1.89 0.32 1.55
H 0.61 -1.09 2.59
H -0.64 -0.33 3.58
H 0.40 0.66 2.55
H 0.46 -3.34 -0.58
H -0.75 -2.91 0.63
H -1.23 -3.14 -1.06
H 0.16 -1.85 -2.62

Changing bonds at start, saddle and product (Å; atoms numbered as listed): C2–H14 1.09, 1.38, 2.41; N9–H14 2.47, 1.32, 1.01